Computed reactions, easiest found (electronic energies, gas phase; relative to separate molecules; products apart, ions in contact; closed-shell steps only)

Reactant: COC(=O)/C=C/C=O.O=CO
Product: COC(O)(/C=C/C=O)OC=O
Barrier: 61 ± 2 kJ/mol
Reaction energy: 26 ± 2 kJ/mol

Reactant: COC(=O)/C=C/C=O.O=CO
Product: COC(=O)[C@@H]1C=CO[C@@H](O)O1
Barrier: 134 ± 2 kJ/mol
Reaction energy: 1 ± 2 kJ/mol

Reactant: COC(=O)/C=C/C=O.O=CO
Product: COC(=O)CC(C=O)OC=O
Barrier: 151 ± 2 kJ/mol
Reaction energy: -53 ± 2 kJ/mol

Reactant: COC(=O)/C=C/C=O.O=CO
Product: COC(=O)C(CC=O)OC=O
Barrier: 156 ± 2 kJ/mol
Reaction energy: -47 ± 2 kJ/mol

Reactant: COC(=O)/C=C/C=O.O=CO
Product: COC(=O)C=C=COC(O)O
Barrier: 215 ± 2 kJ/mol
Reaction energy: 94 ± 2 kJ/mol

Reactant: COC(=O)/C=C/C=O.O=CO
Product: CO/C(O)=C\C(C=O)C(=O)O
Barrier: 346 ± 2 kJ/mol
Reaction energy: 11 ± 2 kJ/mol

Reactant: BO.COC(=O)/C=C/CN
Product: COC(=O)CC(BO)CN
Barrier: 81 ± 3 kJ/mol
Reaction energy: -150 ± 3 kJ/mol

Reactant: BO.COC(=O)/C=C/CN
Product: COBO.NC/C=C/C=O
Barrier: 113 ± 3 kJ/mol
Reaction energy: -99 ± 3 kJ/mol

Reactant: BO.COC(=O)/C=C/CN
Product: BOC(O)(/C=C/CN)OC
Barrier: 163 ± 3 kJ/mol
Reaction energy: 39 ± 3 kJ/mol

Reactant: BO.COC(=O)/C=C/CN
Product: C.NC/C=C/C(=O)OBO
Barrier: 258 ± 3 kJ/mol
Reaction energy: -213 ± 3 kJ/mol

Reactant: C=C(CC)C(C)(N)Br
Product: C=C(CC)C(C)=[NH2+].[Br-]
Barrier: 56 ± 3 kJ/mol
Reaction energy: 14 ± 3 kJ/mol

Reactant: C=C(CC)C(C)(N)Br
Product: C=C(Br)C(=C)CC.N
Barrier: 331 ± 2 kJ/mol
Reaction energy: 84 ± 2 kJ/mol

Reactant: Br.COC(=O)/C=C/C(F)F
Product: COC(O)(Br)/C=C/C(F)F
Barrier: 75 ± 3 kJ/mol
Reaction energy: 28 ± 3 kJ/mol

Reactant: Br.COC(=O)/C=C/C(F)F
Product: CO.O=C(Br)/C=C/C(F)F
Barrier: 120 ± 3 kJ/mol
Reaction energy: 58 ± 3 kJ/mol

Reactant: Br.COC(=O)/C=C/C(F)F
Product: COC(=O)CC(Br)C(F)F
Barrier: 173 ± 3 kJ/mol
Reaction energy: -87 ± 3 kJ/mol

Reactant: Br.COC(=O)/C=C/C(F)F
Product: COC(=O)C(Br)CC(F)F
Barrier: 181 ± 3 kJ/mol
Reaction energy: -83 ± 3 kJ/mol

Reactant: BO.COC(=O)/C=C\C#N
Product: CO/C(=C/CC#N)OBO
Barrier: 83 ± 3 kJ/mol
Reaction energy: -165 ± 3 kJ/mol

Reactant: BO.COC(=O)/C=C\C#N
Product: COC(=O)C(BO)C=C=N
Barrier: 232 ± 3 kJ/mol
Reaction energy: -44 ± 3 kJ/mol

Reactant: C=CC(=N)CCl.N=C=C(N)N
Product: C=CC(N)(CCl)C(N)(N)C#N
Barrier: 22 ± 3 kJ/mol
Reaction energy: -188 ± 3 kJ/mol

Reactant: C=CC(=N)CCl.N=C=C(N)N
Product: N=C(CCl)CCC(=N)C(=N)N
Barrier: 44 ± 3 kJ/mol
Reaction energy: -245 ± 3 kJ/mol

Reactant: C=CC(=N)CCl.N=C=C(N)N
Product: N#CC(N)(N)CCC(=N)CCl
Barrier: 47 ± 3 kJ/mol
Reaction energy: -225 ± 3 kJ/mol

Reactant: C=CC(=N)CCl.N=C=C(N)N
Product: CC(C(=N)CCl)C(N)(N)C#N
Barrier: 61 ± 3 kJ/mol
Reaction energy: -227 ± 3 kJ/mol

Reactant: C=COC.COC(=O)/C=C/C(F)F
Product: COCCC(C=C(F)F)C(=O)OC
Barrier: 168 ± 4 kJ/mol
Reaction energy: -66 ± 4 kJ/mol

Reactant: C=COC.COC(=O)/C=C/C(F)F
Product: COC(=O)[C@@H](C=C(F)F)[C@@H](C)OC
Barrier: 170 ± 4 kJ/mol
Reaction energy: -76 ± 4 kJ/mol

Reactant: C=COC.COC(=O)/C=C/C(F)F
Product: COCCOC(=C=CC(F)F)OC
Barrier: 292 ± 4 kJ/mol
Reaction energy: 139 ± 4 kJ/mol

Reactant: C#[N+][O-].COC(=O)/C=C\CCO
Product: COC(=O)[C@@H]1C=NO[C@@H]1CCO
Barrier: 53 ± 4 kJ/mol
Reaction energy: -179 ± 4 kJ/mol

Reactant: C#[N+][O-].COC(=O)/C=C\CCO
Product: COC1(/C=C\CCO)OC=NO1
Barrier: 97 ± 4 kJ/mol
Reaction energy: -83 ± 4 kJ/mol

Reactant: C#[N+][O-].COC(=O)/C=C\CCO
Product: O=C(/C=C\CCO)OC/C=N\O
Barrier: 218 ± 4 kJ/mol
Reaction energy: -140 ± 4 kJ/mol

Reactant: C=C(C)[C@@H](C)[C@H](C)F
Product: C=CC(C)C(=C)C.F
Barrier: 253 ± 2 kJ/mol
Reaction energy: 70 ± 2 kJ/mol

Reactant: C=C(C)[C@@H](C)[C@H](C)F
Product: C=C(C)/C(C)=C/C.F
Barrier: 258 ± 2 kJ/mol
Reaction energy: 46 ± 2 kJ/mol

Reactant: C=C(C)[C@@H](C)[C@H](C)F
Product: C=C(C)CC.C=CF
Barrier: 455 ± 2 kJ/mol
Reaction energy: 117 ± 2 kJ/mol

Reactant: C=C(C)[C@@H](C)[C@H](C)F
Product: C[C@@H]1[C@H](C)CC[C@@H]1F
Barrier: 462 ± 3 kJ/mol
Reaction energy: -55 ± 2 kJ/mol

Reactant: COC(=C=S)/C(S)=C(\N)F
Product: CO/C(C=S)=C(/[S-])C(=[NH2+])F
Barrier: 95 ± 9 kJ/mol
Reaction energy: -7 ± 9 kJ/mol

Reactant: COC(=C=S)/C(S)=C(\N)F
Product: CO/C(C=S)=C(\S)C(=N)F
Barrier: 96 ± 9 kJ/mol
Reaction energy: -56 ± 3 kJ/mol

Reactant: COC(=C=S)/C(S)=C(\N)F
Product: CO.N=C(F)C(S)=C=C=S
Barrier: 163 ± 3 kJ/mol
Reaction energy: 50 ± 3 kJ/mol

Reactant: COC(=C=S)/C(S)=C(\N)F
Product: C=O.NC(F)C(S)=C=C=S
Barrier: 246 ± 3 kJ/mol
Reaction energy: 59 ± 3 kJ/mol

Reactant: CC#C/C=C/C(=O)OC.O
Product: C/C=C(O)\C=C\C(=O)OC
Barrier: 232 ± 2 kJ/mol
Reaction energy: -109 ± 2 kJ/mol

Reactant: CC#C/C=C/C(=O)OC.O
Product: COC(=O)CC=C=C(C)O
Barrier: 245 ± 2 kJ/mol
Reaction energy: -37 ± 2 kJ/mol

Reactant: CC#C/C=C/C(=O)OC.O
Product: CC=C=CC(O)C(=O)OC
Barrier: 277 ± 2 kJ/mol
Reaction energy: -27 ± 2 kJ/mol

Reactant: C#CCC(Br)(CC)CC
Product: Br.C#CC=C(CC)CC
Barrier: 197 ± 3 kJ/mol
Reaction energy: 78 ± 3 kJ/mol

Reactant: C#CCC(Br)(CC)CC
Product: C#CCC(C)(CC)CBr
Barrier: 270 ± 3 kJ/mol
Reaction energy: 7 ± 3 kJ/mol

Reactant: C#CCC(Br)(CC)CC
Product: C#CC(Br)C(CC)CC
Barrier: 272 ± 3 kJ/mol
Reaction energy: 23 ± 3 kJ/mol

Reactant: C#CCC(Br)(CC)CC
Product: C=C1CCC(Br)(CC)C1
Barrier: 337 ± 3 kJ/mol
Reaction energy: -122 ± 3 kJ/mol